Ring opening, calculated barrier and reaction energy (gas phase, electronic energies; closed-shell steps only; from a machine-learned potential)

barrier, reaction energy in kJ/mol
CC1=CC(=N)C1(C)O → C/C(O)=C(/C)C=C=N: 139 ± 2, 11 ± 2
F[C@@]1(Cl)C[C@@H]2N[C@@H]21 → FC1(Cl)[CH-][NH+]=CC1: 179 ± 9, -4 ± 2
CC1(COC#N)C=N1 → [CH]/N=C(\C)COC#N: 219 ± 3, 44 ± 2
C/N=C1/CNN=C1OC → C=[NH+][N-]C(=C=NC)OC: 331 ± 3, 237 ± 3
N[C@@H]1OCS[C@]2(S)CN12 → [CH2-][N+]1=C(S)SCOC1N: 159 ± 3, 84 ± 3
CNC1(F)NC1=C(Br)Br → C/[NH+]=C(/F)C([NH-])=C(Br)Br: 56 ± 3, 38 ± 3
CCCC1N=NC1=C=O → CCC/C=N/N=C=C=O: 147 ± 3, 36 ± 3
FC(CS)O/N=C1/NS1 → FC(CS)ON=C=[NH+][S-]: 142 ± 3, 81 ± 3
CC(=C=O)C1=C(C)CC1C → C=C(C)/C(=C\C)C(C)=C=O: 169 ± 2, -16 ± 2
CC(=O)C(=S)C1=CCC1 → C=CC(=C)C(=S)C(C)=O: 153 ± 3, -15 ± 3
CC(=C=O)C1(Cl)NCS1 → C=[NH+]C([S-])(Cl)C(C)=C=O: 134 ± 3, 83 ± 3
C=C1ON(C)S1 → C=C([O-])/[S+]=N\C: 96 ± 9, -55 ± 9
C[C@@H]1C=C2N[C@@]1(C)CO2 → C/C=C\C1=[NH+][C-](C)CO1: 108 ± 3, -106 ± 3
F[C@@]1(S)SCO[C@H]1Cl → FC(=[SH+])C(Cl)OC[S-]: 287 ± 9, 266 ± 9
C=C(Cl)C1ONC1=N → C=C(Cl)/C=C(/[NH-])[NH+]=O: 205 ± 9, 90 ± 9